Calculated reaction path (gas phase, no zero-point energy; machine-learned potential, ±0.4 kcal/mol)

C#CCOC(=C)OCC=C → C=C=CCC(=O)OCC=C ([3,3] sigmatropic shift)

20
reactant, positions in Å
C 1.3 1.1 3.2
C 0.7 0.1 2.9
C -0.1 -1.1 2.5
O -1.1 -0.8 1.7
C -0.8 -0.2 0.5
C -1.5 0.8 -0.0
O 0.3 -0.8 -0.1
C 0.9 -0.2 -1.2
C 0.1 -0.5 -2.5
C -0.1 0.3 -3.4
H 1.8 2.0 3.5
H -0.5 -1.5 3.4
H 0.6 -1.8 2.1
H -2.3 1.2 0.6
H -1.3 1.2 -1.0
H 1.9 -0.6 -1.3
H 0.9 0.9 -1.1
H -0.2 -1.6 -2.6
H 0.1 1.4 -3.3
H -0.6 0.0 -4.3

20
transition state, 24.9 kcal/mol above the reactant
C 0.4 1.2 2.2
C 0.4 0.2 2.9
C -0.1 -1.1 2.9
O -1.0 -1.3 1.4
C -0.5 -0.5 0.5
C -0.8 0.8 0.5
O 0.5 -1.1 -0.2
C 1.0 -0.4 -1.4
C 0.0 -0.4 -2.5
C -0.3 0.7 -3.2
H 0.8 2.2 2.0
H -0.9 -1.4 3.5
H 0.6 -1.9 2.8
H -1.7 1.1 1.0
H -0.4 1.5 -0.3
H 1.9 -1.0 -1.6
H 1.4 0.6 -1.1
H -0.4 -1.3 -2.8
H 0.2 1.7 -2.9
H -1.0 0.7 -4.0

20
product, -32.4 kcal/mol relative to the reactant
C -0.4 1.1 1.5
C 0.3 0.3 2.3
C 0.9 -0.5 3.1
O -2.2 -1.6 0.7
C -1.3 -0.9 0.2
C -1.3 0.6 0.4
O -0.3 -1.5 -0.4
C 0.8 -0.8 -1.0
C 0.4 -0.3 -2.4
C 0.6 0.9 -2.8
H -0.3 2.1 1.6
H 0.5 -0.9 4.0
H 1.9 -0.9 2.8
H -2.3 0.9 0.6
H -1.0 1.1 -0.5
H 1.6 -1.5 -1.0
H 1.1 0.1 -0.4
H 0.0 -1.1 -3.0
H 0.9 1.7 -2.2
H 0.3 1.2 -3.8

Changing bonds at start, saddle and product (Å; atoms numbered as listed): C3–O4 1.43, 1.68, 4.13; C1–C6 4.28, 2.10, 1.51